Calculated reactions (gas phase, no zero-point energy; relative to separate molecules)

CC1SP[CH:3]=[CH:2]1.C[C@@H]1C[C@@H]([SH:1])O1 → C[C@@H]1C[C@@H]([S:1][C@H:2]2[C@H](C)SP[CH2:3]2)O1 (addition): broken S1–H4; formed S1–C2, H4–C3; barrier 47.5 ± 0.9 kcal/mol

CC1SP[CH:3]=[CH:2]1.C[C@@H]1C[C@@H]([SH:1])O1 → C[C@@H]1C[C@@H]([S:1][C@H:3]2PS[C@@H](C)[CH2:2]2)O1 (addition): broken S1–H4; formed S1–C3, H4–C2; barrier 48.6 ± 2.2 kcal/mol

* * *

C/[CH:1]=C(\Cl)[O:2][C:3](C)([SiH3])[CH3:4] → C[C:3]([SiH3])=[CH2:4].C[CH2:1]C(Cl)=[O:2] (fragmentation): broken O2–C3, C4–H5; formed C1–H5; barrier 31.2 ± 0.6 kcal/mol

C/C=C(\Cl)[O:1][C:2](C)([SiH3])[CH3:3] → C/C=C(\Cl)[OH:1].C[C:2]([SiH3])=[CH2:3] (fragmentation): broken O1–C2, C3–H4; formed O1–H4; barrier 52.7 ± 0.6 kcal/mol

C/[CH:1]=C(\Cl)[O:2][C:3](C)(C)[SiH3] → C[CH:1](C(Cl)=[O:2])[C:3](C)(C)[SiH3] ([1,3] shift of a group): broken O2–C3; formed C1–C3; barrier 55.4 ± 0.6 kcal/mol

C/C=[C:1](/OC(C)(C)[SiH3:3])[Cl:2] → C/C=[CH:1]/OC(C)(C)[SiH2:3][Cl:2] (rearrangement): broken C1–Cl2, Si3–H4; formed C1–H4, Cl2–Si3; barrier 62.0 ± 0.6 kcal/mol

C/C=C(\Cl)[O:1][C:2](C)(C)[SiH3:3] → C/C=C(\Cl)[OH:1].C[C:2](C)=[SiH2:3] (fragmentation): broken O1–C2, Si3–H4; formed O1–H4; barrier 68.9 ± 0.6 kcal/mol

* * *

C=[C:1]=C(CC)[N:2](C(N)Cl)[N:3]=[CH2:4] → C=[CH:1]/C(CC)=[N:2]/C(N)Cl.[N:3]#[CH:4] (loss of hydrogen cyanide): broken N2–N3, C4–H5; formed C1–H5; barrier 36.1 ± 0.8 kcal/mol

C=NN([C:2](CC)=[C:1]=C)[CH:3]([NH2:4])[Cl:5] → C=NN([C:2](CC)([CH:1]=C)[Cl:5])[CH:3]=[NH:4] (rearrangement): broken C3–Cl5, N4–H6; formed C1–H6, C2–Cl5; barrier 38.0 ± 0.8 kcal/mol

C=[C:1]=C(CC)[N:2]([N:3]=[CH2:4])[CH:5](N)[Cl:6] → C=[CH:1]/C(CC)=[N:2]\[CH:5]=[NH2+].[Cl-:6].[N:3]#[CH:4] (fragmentation): broken N2–N3, C4–H7, C5–Cl6; formed C1–H7; barrier 39.1 ± 0.8 kcal/mol

C=C=C(CC)N(C(Cl)[NH2:3])[N:1]=[CH2:2] → C=C=C(CC)N1C(Cl)[NH:3][CH2:2][NH:1]1 (rearrangement): broken N3–H4; formed N1–H4, C2–N3; barrier 60.9 ± 0.8 kcal/mol

C=NN(C(N)Cl)[C:2](=C=[CH2:1])[CH2:3][CH3:4] → C=NN(C(N)Cl)[C:2]#C[CH3:1].[CH2:3]=[CH2:4] (loss of ethylene): broken C2–C3, C4–H5; formed C1–H5; barrier 65.7 ± 0.8 kcal/mol

C=C=C([CH2:1]C)[N:2](N=C)C(N)Cl → C=[C-]/C(=[CH:1]/C)[NH+:2](N=C)C(N)Cl ([1,3] hydrogen shift): broken C1–H3; formed N2–H3; barrier 81.4 ± 0.8 kcal/mol